Calculated reactions, lowest barriers found (electronic energies, gas phase; products apart; closed-shell steps only; from a machine-learned potential)

CC(C)CSC(F)N(C)O

| product | barrier (kcal/mol) | reaction energy (kcal/mol) | kind |
|---|---|---|---|
| C=NC(F)SCC(C)C.O | 63.1 ± 0.7 | -22.3 ± 0.7 | loss of water |
| C/N=C(\F)SCC(C)C.O | 63.5 ± 0.7 | -32.5 ± 0.7 | loss of water |
| CN1C(F)SCC1(C)C.O | 70.3 ± 2.1 | -39.1 ± 0.7 | loss of water |
| CC(C)CC(F)SN(C)O | 103.3 ± 2.1 | 5.7 ± 0.7 |  |
| CC(C)CSCF.CN=O | 107.5 ± 0.7 | 24.9 ± 0.7 |  |

C=C(N)C(O)(F)OC

| product | barrier (kcal/mol) | reaction energy (kcal/mol) | kind |
|---|---|---|---|
| C=C(N)C(=O)OC.F | 28.3 ± 0.6 | -4.4 ± 0.6 | loss of hydrogen fluoride |
| CO[C@]1(F)O[C@]1(C)N | 36.8 ± 0.6 | 11.1 ± 0.6 |  |
| CO[C@]1(F)O[C@@]1(C)N | 37.6 ± 0.6 | 11.3 ± 0.6 |  |
| C=C(N)C(=O)F.CO | 43.5 ± 0.6 | 6.2 ± 0.6 | loss of methanol |
| CO[C@]1(O)C[C@]1(N)F | 53.7 ± 0.6 | 23.5 ± 0.6 |  |

CP(C)C(=O)F

| product | barrier (kcal/mol) | reaction energy (kcal/mol) | kind |
|---|---|---|---|
| CP(C)F.[C-]#[O+] | 41.9 ± 0.4 | -7.5 ± 0.4 | loss of carbon monoxide |
| CO/C(F)=P/C | 93.2 ± 2.0 | 35.1 ± 0.4 | [1,3] shift of a group |
| CP1CC1(O)F | 95.3 ± 0.5 | 27.2 ± 0.4 |  |
| CF.CP=C=O | 100.3 ± 0.4 | 37.3 ± 0.4 | loss of fluoromethane |

S=NC1=C2CSCC1CS2

| product | barrier (kcal/mol) | reaction energy (kcal/mol) | kind |
|---|---|---|---|
| C=C1SCC(C[S-])C1=[N+]=S | 11.8 ± 2.1 | -3.8 ± 2.1 | ring opening |
| C=C1SCC2CSSN=C12 | 16.6 ± 2.1 | -54.9 ± 2.1 | [1,5] shift of a group |
| S=C1CSCC2CSN=C12 | 20.8 ± 2.1 | -47.6 ± 2.1 | [1,5] shift of a group |
| S/N=C1\C2=CSCC1CS2 | 20.9 ± 2.1 | -17.1 ± 2.1 | [1,5] hydrogen shift |
| C=C1SCC=C1N=S.C=S | 27.7 ± 2.1 | 14.7 ± 2.1 | retro-[4+2] cycloaddition |

O=C(C#CO)OCOC=S

| product | barrier (kcal/mol) | reaction energy (kcal/mol) | kind |
|---|---|---|---|
| O=C=C=C(O)OCOC=S | 38.3 ± 0.7 | -8.4 ± 0.7 | [1,5] hydrogen shift |
| O=C=C=CO.O=COC=S | 46.5 ± 0.7 | -0.3 ± 0.7 |  |
| O=C=C=C=O.OCOC=S | 53.4 ± 0.7 | -17.5 ± 0.7 |  |
| C=O.O=C=C=C(O)OC=S | 56.1 ± 0.7 | 14.7 ± 0.7 | loss of formaldehyde |
| O=C=CC(=O)OCOC=S | 61.6 ± 0.7 | -38.1 ± 0.7 |  |

O=C(/N=C1\NP1)SC#CF

| product | barrier (kcal/mol) | reaction energy (kcal/mol) | kind |
|---|---|---|---|
| O/C(=N\C1=[PH]=N1)SC#CF | 13.2 ± 0.7 | 4.5 ± 0.7 | [1,6] hydrogen shift |

CC(=S)[C@]1(C)[C@@H](C)CNN1C

| product | barrier (kcal/mol) | reaction energy (kcal/mol) | kind |
|---|---|---|---|
| C/N=N/CC(C)/C(C)=C(/C)S | 20.9 ± 0.8 | 4.2 ± 0.8 |  |
| C=C(S)[C@]1(C)[C@@H](C)CNN1C | 59.4 ± 0.8 | 3.2 ± 0.8 | [1,3] hydrogen shift |

CC(OC(C)(C)C)C(=N)Br

| product | barrier (kcal/mol) | reaction energy (kcal/mol) | kind |
|---|---|---|---|
| Br.CC1OC(C)(C)CC1=N | 62.0 ± 0.7 | 2.2 ± 0.7 | loss of hydrogen bromide |
| C=C(C)C.CC(O)C(=N)Br | 64.0 ± 0.7 | 15.9 ± 0.7 |  |
| C=CC(=N)Br.CC(C)(C)O | 73.6 ± 0.7 | 14.9 ± 0.7 |  |
| C/C(OC(C)(C)C)=C(\N)Br | 92.3 ± 0.7 | 7.8 ± 0.7 | [1,3] hydrogen shift |
| CCOC(C)(C)C.N#CBr | 105.7 ± 0.7 | 23.9 ± 0.7 |  |

C=C[C@H]1SN2C[C@@H]1O2

| product | barrier (kcal/mol) | reaction energy (kcal/mol) | kind |
|---|---|---|---|
| C=CC(C=O)SN=C | 16.4 ± 2.1 | -40.6 ± 0.6 |  |
| C=C[C@H]1S[C@H]1ON=C | 52.4 ± 2.1 | -12.1 ± 0.6 |  |
| C/C=C\SN1C=CO1 | 62.4 ± 0.6 | 12.3 ± 0.6 |  |

NC(Cl)/C([S-])=C1\C2=C[NH+]21

| product | barrier (kcal/mol) | reaction energy (kcal/mol) | kind |
|---|---|---|---|
| NC(Cl)C(=[SH+])C1=C=C[N-]1 | 16.3 ± 0.6 | -15.5 ± 0.8 |  |

CO[C@H](C)C[C@](C)(F)CN

| product | barrier (kcal/mol) | reaction energy (kcal/mol) | kind |
|---|---|---|---|
| COC(C)/C=C(/C)CN.F | 55.0 ± 0.7 | 18.2 ± 0.7 | loss of hydrogen fluoride |
| C=C(CN)CC(C)OC.F | 59.1 ± 0.7 | 17.9 ± 0.7 | loss of hydrogen fluoride |

C=C/C(O)=C1/CCOC1(C)C

| product | barrier (kcal/mol) | reaction energy (kcal/mol) | kind |
|---|---|---|---|
| CC1(C)OCCC12CC=C2O | 46.5 ± 0.5 | 8.1 ± 0.4 | ring closure (ring of 4) |
| C=C/C(O)=C(/C=C)C(C)(C)O | 80.3 ± 0.5 | 12.9 ± 0.5 |  |